Isomers, calculated energies in kJ/mol (gas phase, electronic energies; best shapes found; machine-learned potential, ±3 kJ/mol)

C[C@H](C(=O)O)[C@H](S)CCF  0
C[C@H]1[C@@H](CCF)SC1(O)O  79
CC(=C(O)O)C(S)CCF  90

---

C=C1[C@H](N)[C@H](N)[C@@H](C)P1C  0
C/C(=C\N)P(C)C(C)C=N  26
C/C(=C/N)P(C)/C(C)=C/N  28
C[C@@H](C=N)P(C)[C@H](C)C=N  46